Calculated relative energies of isomers, kcal/mol (electronic energies, gas phase; best shapes found; from a machine-learned potential, ±0.7 kcal/mol)

CC/C(C)=N/C(=S)CCO  0.0
CCC(C)/N=C(S)\C=C/O  5.3
C=C/C(S)=N\C(C)(O)CC  6.4
CC/C(C)=N/C(S)=C\CO  10.3

---

CO/C(C)=C(\SC)C(C)F  0.0
C=C(F)[C@H](SC)[C@@H](C)OC  3.2
CO[C@]1(C)[C@@H](SC)[C@@]1(C)F  7.8